Isomers, calculated energies in kcal/mol (gas phase, no zero-point energy; best shapes found; machine-learned potential, ±0.6 kcal/mol)

CC(=O)C[SiH2]CC(C)C < C[SiH2]CC(C)CC(C)=O < C/C(O)=C/[SiH2]CC(C)C < C=C(O)C[SiH2]CC(C)C
0.0, 0.6, 9.1, 13.3